Lowest calculated barriers found (gas phase, electronic energies; reactants and products apart; closed-shell steps only; from a machine-learned potential)

From C=NC(C)/C(C)=C/C
→ C=C1[C@@H](C)CN[C@H]1C: barrier 259 ± 9 kJ/mol; ΔE = -49 ± 2 kJ/mol
→ C=[NH+][C-](C)/C(C)=C/C: barrier 293 ± 2 kJ/mol; ΔE = 97 ± 2 kJ/mol  ([1,2] hydrogen shift)


From CBC#CF.NOC1NC1=O
→ CBC1=C(F)OC(=N)C1ON: barrier 72 ± 3 kJ/mol; ΔE = -346 ± 3 kJ/mol


From CN(CCO)SP
→ CNCCO.P=S: barrier 140 ± 2 kJ/mol; ΔE = 30 ± 2 kJ/mol
→ CN(S)CCOP: barrier 218 ± 2 kJ/mol; ΔE = 36 ± 2 kJ/mol
→ C=CN(C)SP.O: barrier 316 ± 2 kJ/mol; ΔE = 27 ± 2 kJ/mol  (loss of water)
→ C=O.CN(C)SP: barrier 412 ± 2 kJ/mol; ΔE = 91 ± 2 kJ/mol  (loss of formaldehyde)


From CO[C@H](C)[C@H](C=O)ON
→ CO[C@H](C)[C@H]1ON[C@H]1O: barrier 207 ± 3 kJ/mol; ΔE = 33 ± 3 kJ/mol
→ COC(C)/C(=C\O)ON: barrier 312 ± 3 kJ/mol; ΔE = 18 ± 3 kJ/mol  ([1,3] hydrogen shift)


From C=C(S)NC(C)(C)/C=C\S
→ CC(C)=CC(S)CC(=N)S: barrier 158 ± 3 kJ/mol; ΔE = -51 ± 3 kJ/mol  ([3,3] sigmatropic shift)
→ C=C([S-])NC(C)(C)CC=[SH+]: barrier 177 ± 9 kJ/mol; ΔE = 158 ± 9 kJ/mol  ([1,5] hydrogen shift)
→ CC(=N)S.CC(C)=C=CS: barrier 243 ± 3 kJ/mol; ΔE = 90 ± 3 kJ/mol
→ C=C=NC(C)(C)/C=C\S.S: barrier 246 ± 3 kJ/mol; ΔE = 100 ± 3 kJ/mol  (loss of hydrogen sulfide)
→ C/C(S)=N/C(C)(C)/C=C\S: barrier 246 ± 3 kJ/mol; ΔE = -35 ± 3 kJ/mol  ([1,3] hydrogen shift)


From CC(C)[C@H]1[C@@H](C)[C@@H]1N
→ CC(C)CC(C)C=N: barrier 271 ± 9 kJ/mol; ΔE = -44 ± 2 kJ/mol
→ CC/C(=C/N)C(C)C: barrier 314 ± 9 kJ/mol; ΔE = -35 ± 2 kJ/mol
→ CCC(C=N)C(C)C: barrier 359 ± 2 kJ/mol; ΔE = -41 ± 2 kJ/mol


From CC1[BH2-][S+](C(C)C)C1N
→ BSC(C)C.C/C=C/N: barrier 45 ± 3 kJ/mol; ΔE = 7 ± 3 kJ/mol  (retro-[2+2] cycloaddition)
→ CC[BH2-][S+](C=N)C(C)C: barrier 402 ± 3 kJ/mol; ΔE = 39 ± 3 kJ/mol


From C/C(Cl)=C/NO.SC1=C(Cl)OC1
→ C[C@H](Cl)[C@@H](NO)[C@]1(Cl)OCC1=S: barrier 60 ± 4 kJ/mol; ΔE = -126 ± 4 kJ/mol  (addition)
→ C[C@](Cl)(CNO)[C@@]1(Cl)OCC1=S: barrier 110 ± 4 kJ/mol; ΔE = -127 ± 4 kJ/mol  (addition)
→ C[C@](Cl)(/C=N\O)[C@]1(Cl)OC[C@H]1S: barrier 135 ± 4 kJ/mol; ΔE = -167 ± 4 kJ/mol  (addition)
→ C=C(Cl)[C@H](NO)[C@]1(S)CO[C@H]1Cl: barrier 150 ± 4 kJ/mol; ΔE = -98 ± 4 kJ/mol  (addition)
→ C=C(Cl)[C@H](NO)[C@@]1(Cl)OC[C@@H]1S: barrier 152 ± 4 kJ/mol; ΔE = -108 ± 4 kJ/mol  (addition)